Calculated reaction energies (gas phase, no zero-point energy; products apart)

reaction, reaction energy (kJ/mol)
CC1CNC=NS1 >> CC1CN=CN=[SH]1  +155 ± 2
CC1CNC=NS1 >> CC1C/S1=N\C=N  +175 ± 2
CC1CNC=NS1 >> C=CCNCN=S  +208 ± 9
CC1CNC=NS1 >> C=C(C)SNC=N  +61 ± 2
CC1CNC=NS1 >> CCC/N=C\N=S  +172 ± 9
CC1CNC=NS1 >> C=N/C=N\SCC  +94 ± 2
CC1CNC=NS1 >> C1=NSCCCN1  +29 ± 2
CC(=O)OCCCCl >> C=CCCl.CC(=O)O  +70 ± 2
CC(=O)OCCCCl >> C=CCOC(C)=O.Cl  +86 ± 2
CC(=O)OCCCCl >> C=C(O)OCCCCl  +115 ± 2
CC(=O)OCCCCl >> CC(=O)OCC(C)Cl  -6 ± 2
CC(=O)OCCCCl >> C=C=O.OCCCCl  +170 ± 2
CC(=O)OCCCCl >> CC(=O)C(Cl)CCO  +54 ± 2
CSC[C@](F)(S)[C@H](C)N(F)F >> CSCC(=S)C(C)N(F)F.F  +34 ± 3
CSC[C@](F)(S)[C@H](C)N(F)F >> CSCC(F)(S)/C(C)=N/F.F  -153 ± 3
CSC[C@](F)(S)[C@H](C)N(F)F >> CSCC(F)(S)/C(C)=N\F.F  -152 ± 3
CSC[C@](F)(S)[C@H](C)N(F)F >> CS/C=C(\S)C(C)N(F)F.F  +39 ± 3
CSC[C@](F)(S)[C@H](C)N(F)F >> C/C=N/F.CSC[C-](F)[SH+]F  +70 ± 3
CSC[C@](F)(S)[C@H](C)N(F)F >> CSC[C@](F)(S)N(F)[C@H](C)F  -141 ± 3
C=C(F)[C@H](C(=O)SC)[C@H](N)O >> C=C(F)C(C=O)C(=O)SC.N  +58 ± 3
C=C(F)[C@H](C(=O)SC)[C@H](N)O >> C=C(F)C(C=N)C(=O)SC.O  +62 ± 3
C=C(F)[C@H](C(=O)SC)[C@H](N)O >> C=C=C(C(=O)SC)C(N)O.F  +86 ± 3
C=C(F)[C@H](C(=O)SC)[C@H](N)O >> C#C[C@H](C(=O)SC)[C@H](N)O.F  +109 ± 3